Easiest reactions found, calculated (gas phase, electronic energies; reactants and products apart; closed-shell steps only)

product, barrier, reaction energy (eV)

**CC=C=Cc1ccncc1**
CC#C/C=C1/C=CN=CC1	2.68 ± 0.03	1.09 ± 0.03  ([1,5] hydrogen shift)
C=C/C=C\c1ccncc1	3.05 ± 0.03	-0.47 ± 0.03  ([1,3] hydrogen shift)
CC1=CC=C2C=CN=CC12	3.06 ± 0.03	-0.01 ± 0.03
C/C=C1/[C@@H]2N=CC=C3[C@@H]2[C@H]31	4.90 ± 0.03	3.30 ± 0.03

**C=C=C(Cl)ON1N=CO1.CS/C=C(/C)O**
CSC(C(C)=O)/C(C)=C(/Cl)ON1N=CO1	0.92 ± 0.05	-2.15 ± 0.05  (addition)
C=C(O/C(C)=C\SC)C(Cl)ON1N=CO1	2.36 ± 0.05	-1.31 ± 0.05  (addition)

**C[Si@]1(S)C[C@@H]2N(Cl)S[C@]2(O)O1**
C[Si@]1(S)C[C@H](N(S)Cl)C(=O)O1	0.93 ± 0.03	-0.66 ± 0.03
C[Si]1(S)CC(N=S)=C(O)O1.Cl	1.42 ± 0.09	-0.69 ± 0.03  (loss of hydrogen chloride)
C[Si@](O)(S)C[C@H]1C(=O)SN1Cl	1.76 ± 0.03	-0.39 ± 0.03
C[Si@]1(S)C=C[C@](O)(SNCl)O1	2.27 ± 0.03	-0.08 ± 0.03